Computed reactions and barriers (gas phase, no zero-point energy; products apart; closed-shell steps only; ±0.02 eV)

OB(O)/C=[CH:1]/[B:2](O)[OH:3] → OB(O)C=[CH2:1].O[B:2]=[O:3] (fragmentation): broken C1–B2, O3–H4; formed C1–H4; energy change 1.02 eV, barrier 2.93 eV

---

CP(C)/[CH:1]=[CH:2]/B(O)[OH:3] → CP(C)[CH2:1][CH:2]1B(O)[O:3]1 (rearrangement): broken O3–H4; formed C1–H4, C2–O3; energy change 1.35 eV, barrier 3.25 eV

C[P:3](/C=[CH:1]/B(O)[OH:2])[CH3:4] → C/[P:3]=C/[CH:1]1B(O)[O:2]1.[CH4:4] (loss of methane): broken O2–H5, P3–C4; formed C1–O2, C4–H5; energy change 2.40 eV, barrier 4.06 eV